Calculated reaction energies (electronic energies, gas phase; products apart; ±0.03 eV)

CN(C)C(=[CH2:1])[CH:2](C)[N:3]=[NH:4] → CN(C)/C([CH3:1])=[CH:2]/C.[N:3]#[N:4] (loss of nitrogen): broken C2–N3, N4–H5; formed C1–H5; energy change -2.32 eV

C=C(N(C)C)[CH:1](C)[N:2]=N → C=C(N(C)C)[C-:1](C)[NH+:2]=N ([1,2] hydrogen shift): broken C1–H3; formed N2–H3; energy change +0.33 eV

CN(C)[C:2](=[CH2:1])[CH:3](C)N=[NH:4] → C/[CH:3]=N/[NH2:4].CN(C)[C:2]#[CH:1] (fragmentation): broken C1–H5, C2–C3; formed N4–H5; energy change +1.58 eV

CN(C)[C:2](=[CH2:1])[CH:3](C)[N:4]=N → CN(C)[CH:2]1[CH2:1][N+:4]([NH-])=[C:3]1C (rearrangement): broken C3–H5; formed C1–N4, C2–H5; energy change +0.80 eV

* * *

c1nc2c(o1)[CH2:2]CO[CH:1]=N2 → c1nc2c(o1)=[CH:2]CO[CH2:1]N=2 ([1,5] hydrogen shift): broken C2–H3; formed C1–H3; energy change +0.67 eV

C1=Nc2nco[c:1]2C[CH2:2][O:3]1 → C1=N/C(=N/C=[O:3])[C:1]2(C[CH2:2]2)O1 ([1,5] shift of a group): broken C2–O3; formed C1–C2; energy change +0.74 eV

C1=[N:1]c2ncoc2[CH2:2][CH2:3][O:4]1 → C([NH:1]c1ncoc1[CH:2]=[CH2:3])=[O:4] (rearrangement): broken C2–H5, C3–O4; formed N1–H5; energy change -0.20 eV

c1nc2c(o1)C[CH2:2][O:3][CH:1]=N2 → c1nc(N=[CH2:1])c(C[CH:2]=[O:3])o1 (rearrangement): broken C1–O3, C2–H4; formed C1–H4; energy change +0.39 eV

C1=Nc2n[cH:1]o[c:2]2C[CH2:3]O1 → C1=NC2=N[CH2:1]O[C@@:2]23C[C@H:3]3O1 (rearrangement): broken C3–H4; formed C1–H4, C2–C3; energy change +1.20 eV

C1=Nc2n[cH:1]oc2[CH2:2]CO1 → C1=NC2=N[CH2:1]OC2=[CH:2]CO1 ([1,5] hydrogen shift): broken C2–H3; formed C1–H3; energy change +0.72 eV